Easiest reactions found, calculated (electronic energies, gas phase; relative to separate molecules; products apart, ions in contact; closed-shell steps only)

{"reactant": "C[C@H](CN)[C@H](C)ON", "reactions_kj_mol": [{"product": "C=CC(C)CN.NO", "barrier": 274, "reaction_energy": 76, "error": 3}, {"product": "C/C=C(\\C)CN.NO", "barrier": 298, "reaction_energy": 69, "error": 2}, {"product": "C=N.CCC(C)ON", "barrier": 429, "reaction_energy": 89, "error": 2}]}


{"reactant": "ClC1=CCS[C]1.NC1=COC1O", "reactions_kj_mol": [{"product": "O[C@H]1OC=C1N[C@H]1SCC=C1Cl", "barrier": 31, "reaction_energy": -231, "error": 4, "type": "addition"}]}


{"reactant": "CC1(F)C=C1N.N=C=N/C=N/N", "reactions_kj_mol": [{"product": "CC1(F)CC1=N.N#C/N=C\\NN", "barrier": 45, "reaction_energy": -24, "error": 4}, {"product": "C[C@]1(F)C[C@@]1(N)C(=N)N=C=NN", "barrier": 163, "reaction_energy": -127, "error": 4, "type": "addition"}, {"product": "C[C@]1(F)C[C@]1(N)C(=N)N=C=NN", "barrier": 167, "reaction_energy": -134, "error": 4, "type": "addition"}]}


{"reactant": "CC(O)(CNO)C(=N)N", "reactions_kj_mol": [{"product": "CC1(O)CN(O)C1(N)N", "barrier": 212, "reaction_energy": 47, "error": 3}, {"product": "CC1(O)CNOC1=N.N", "barrier": 230, "reaction_energy": 38, "error": 3, "type": "loss of ammonia"}, {"product": "CC(O)(C#N)CNO.N", "barrier": 291, "reaction_energy": 63, "error": 3, "type": "loss of ammonia"}, {"product": "CC(=O)CNO.N=CN", "barrier": 410, "reaction_energy": 77, "error": 3}, {"product": "C.N=C(N)C(=O)CNO", "barrier": 432, "reaction_energy": 54, "error": 3, "type": "loss of methane"}]}


{"reactant": "CO[C@H]([SiH3])O[C@H](C)Br", "reactions_kj_mol": [{"product": "CC=O.COC([SiH3])Br", "barrier": 145, "reaction_energy": 34, "error": 3, "type": "loss of acetaldehyde"}]}


{"reactant": "C#CC(C)(ONS)SC", "reactions_kj_mol": [{"product": "C=C=C(C)SC.O=NS", "barrier": 159, "reaction_energy": 11, "error": 3}, {"product": "C#CC(C)(O)SC.N=S", "barrier": 167, "reaction_energy": -15, "error": 9}, {"product": "C=C=C(C)ONS.C=S", "barrier": 191, "reaction_energy": 111, "error": 3}, {"product": "CSC1=C(C)ONSC1", "barrier": 233, "reaction_energy": -160, "error": 9}, {"product": "C=C1SNOC1(C)SC", "barrier": 258, "reaction_energy": -151, "error": 9}]}


{"reactant": "O[C@H]1C[C@H]2CCN2S1", "reactions_kj_mol": [{"product": "O=CCC1CCN1S", "barrier": 223, "reaction_energy": 37, "error": 2}, {"product": "CC1CCN1SC=O", "barrier": 372, "reaction_energy": 4, "error": 2}]}


{"reactant": "B/C=C(/NC)C(O)(F)Br", "reactions_kj_mol": [{"product": "BC/C(=N\\C)C(=O)F.Br", "barrier": 118, "reaction_energy": 38, "error": 3, "type": "loss of hydrogen bromide"}, {"product": "B/C=C(/NC)C(=O)F.Br", "barrier": 138, "reaction_energy": 3, "error": 3, "type": "loss of hydrogen bromide"}, {"product": "B/C=C(/NC)C(=O)Br.F", "barrier": 183, "reaction_energy": 12, "error": 3, "type": "loss of hydrogen fluoride"}]}


{"reactant": "CC1=C(Br)PC1.CC1C(=N)N1O", "reactions_kj_mol": [{"product": "C/C=[N+](/O)C=N.CC1=C(Br)[P-]C1", "barrier": 150, "reaction_energy": 15, "error": 9}, {"product": "CC1=C(Br)P(N[C@H]2[C@@H](C)N2O)C1", "barrier": 156, "reaction_energy": -170, "error": 4, "type": "addition"}]}


{"reactant": "C[SiH2]C(C)C=C=C=CO", "reactions_kj_mol": [{"product": "C[SiH2]C(C)C=C=CC=O", "barrier": 203, "reaction_energy": -77, "error": 3, "type": "[1,3] hydrogen shift"}, {"product": "C[SiH2]C(C)CC#CC=O", "barrier": 209, "reaction_energy": -53, "error": 3, "type": "[1,5] hydrogen shift"}, {"product": "C#C/C=C/O.C=C[SiH2]C", "barrier": 211, "reaction_energy": 71, "error": 3}, {"product": "C[SiH-]C(C)CC#CC=[OH+]", "barrier": 240, "reaction_energy": 172, "error": 9, "type": "[1,3] hydrogen shift"}, {"product": "C/C=C\\C#CC(O)[SiH2]C", "barrier": 258, "reaction_energy": -23, "error": 3, "type": "[1,5] shift of a group"}]}


{"reactant": "O=C[C@H](O)[C@]1(F)C[C@@H]1Cl", "reactions_kj_mol": [{"product": "CC(Cl)/C(F)=C(/O)C=O", "barrier": 264, "reaction_energy": -72, "error": 3}, {"product": "F.O=C/C(O)=C1/CC1Cl", "barrier": 278, "reaction_energy": 48, "error": 3, "type": "loss of hydrogen fluoride"}, {"product": "O=CCC(Cl)/C(F)=C/O", "barrier": 300, "reaction_energy": -37, "error": 3}, {"product": "O/C=C(/O)[C@]1(F)C[C@@H]1Cl", "barrier": 300, "reaction_energy": 35, "error": 3, "type": "[1,3] hydrogen shift"}, {"product": "F.O=C[C@H](O)C1=C[C@@H]1Cl", "barrier": 314, "reaction_energy": 123, "error": 3, "type": "loss of hydrogen fluoride"}, {"product": "FC1=CC1Cl.O/C=C/O", "barrier": 319, "reaction_energy": 261, "error": 3}, {"product": "Cl.O=CC(O)C1(F)C=C1", "barrier": 328, "reaction_energy": 134, "error": 3, "type": "loss of hydrogen chloride"}, {"product": "F.O=CC(O)C1=C(Cl)C1", "barrier": 335, "reaction_energy": 151, "error": 3, "type": "loss of hydrogen fluoride"}]}


{"reactant": "C[C@H]1N2N[C@]12O.SC1=CSC1", "reactions_kj_mol": [{"product": "C[C@H]1N2N[C@]12OC1(S)CSC1", "barrier": 206, "reaction_energy": -69, "error": 3, "type": "addition"}]}